Computed reactions, easiest found (gas phase, electronic energies; products apart)

Reactant: CO/C(C)=C(/C#CN)CCN
Product: C=C(OC)C(=C=CN)CCN
Barrier: 185 ± 3 kJ/mol
Reaction energy: -7 ± 3 kJ/mol

Reactant: CO/C(C)=C(/C#CN)CCN
Product: CO/C(C)=C1\CC(N)\C1=C/N
Barrier: 245 ± 9 kJ/mol
Reaction energy: -58 ± 3 kJ/mol

Reactant: CO/C(C)=C(/C#CN)CCN
Product: C=N.CO/C(C)=C(\C)C#CN
Barrier: 431 ± 3 kJ/mol
Reaction energy: +91 ± 3 kJ/mol